Isomers, calculated energies in kJ/mol (electronic energies, gas phase; best shapes found; from a machine-learned potential)

isomer,energy
CC(=O)N(C)CS,0
C/N=C(\C)OCS,75 ± 2
C=C(O)N(C)CS,99 ± 2
CC(=O)[NH+](C)C[S-],150 ± 2

isomer,energy
C=C/C(N)=C/COC=O,0
C=CC(=N)C(C=O)CO,51 ± 3
C=CC(=N)[C@H]1CO[C@H]1O,97 ± 3

isomer,energy
C=C(C)/C(N)=C1/CCC1=O,0
C=CC(=O)/C=C(/N)C(=C)C,3 ± 3
C=C(C)/C(N)=C1/CC=C1O,77 ± 3
C=CC(O)=C=C(N)C(=C)C,102 ± 3
C=CC(=O)C1=C(N)C1(C)C,121 ± 3
CC12CCC=C(O)C1=C2N,133 ± 3
CC1=C(N)C2=C(O)C2CC1,149 ± 3

isomer,energy
O=C(O)[C@@H]1C[C@H]1F,0
O=C(O)C1(F)CC1,7 ± 2
C=C(F)C=C(O)O,41 ± 2
OC1(O)[C@H]2C[C@]21F,217 ± 2

isomer,energy
C=NC1=CCC/C1=C(\C)O,0
CC(=O)C12CCCC1=NC2,46 ± 3
CC(=O)C12CCC=C1NC2,69 ± 3

isomer,energy
C=C(C)CC(=O)N(C)CC#N,0
CC1=CC(N(C)CC#N)OC1,69 ± 3
CN1C=C=NC(C)(C)CC1=O,109 ± 3
C=C1CC(O)(N(C)CC#N)C1,127 ± 3
C=C(C)CC1(O)N=C=CN1C,294 ± 3

isomer,energy
C=C(C)CC(=O)N(C)Cc1cccs1,0
CN(Cc1cccs1)C(=O)CC1CC1,40 ± 4
CN(CC=C=CC=S)C(=O)CC1CC1,239 ± 4

isomer,energy
CN(C[SiH3])C(=O)CB(O)O,0
CN(C[SiH3])/C(O)=C/B(O)O,71 ± 3
C[NH+](C[SiH2-])C(=O)CB(O)O,264 ± 3

isomer,energy
C=NC(O)(CS)CNCO,0
CN1OCNCC1(O)CS,107 ± 3
CNCON(C)C(=O)CS,115 ± 3
CN1OCNCCC1(O)S,117 ± 3
CNOCNCC(=O)CS,147 ± 3
C=NCC(O)(CS)N(C)O,158 ± 3

isomer,energy
CC(=O)NCC(=O)N(C)C,0
C=C(O)NCC(=O)N(C)C,114 ± 3
CC(=O)N/C=C(\[O-])[NH+](C)C,156 ± 3
C=C1NCC(O)(N(C)C)O1,157 ± 3